Computed reactions and their energies (gas phase, no zero-point energy; reactants and products apart; closed-shell steps only)

# N=C1P/C(=C/S)CS1
1. NC1=[PH]=C(C=S)CS1; ΔE = 18.4 ± 0.6 kcal/mol  ([1,6] hydrogen shift)
2. C=C(C=S)PC(=N)S; ΔE = 17.3 ± 0.6 kcal/mol
3. N=C1[P-]C(C=[SH+])CS1; ΔE = 40.9 ± 2.1 kcal/mol  ([1,2] hydrogen shift)
4. C=C1PC(=S)NC1S; ΔE = -3.0 ± 0.6 kcal/mol  ([3,3] sigmatropic shift)
5. N=C=P/C(=C/S)CS; ΔE = 19.9 ± 0.6 kcal/mol
6. S/C=C1\CSC2NP12; ΔE = 2.8 ± 0.6 kcal/mol
7. N#CP/C(=C/S)CS; ΔE = 1.6 ± 0.6 kcal/mol
8. N#CSC/C(P)=C\S; ΔE = 10.2 ± 0.6 kcal/mol


# C=C1CNCO1.S=c1cnoo1
1. C=C1CN(C2(S)C=NOO2)CO1; ΔE = -0.8 ± 0.8 kcal/mol  (addition)
2. S=C1OONC1CC1=CNCO1; ΔE = 2.7 ± 0.8 kcal/mol  (addition)


# C[C@H]1C[C@@](C)(F)N=N1
1. C=CC.CC(F)=[N+]=[N-]; ΔE = 55.6 ± 0.6 kcal/mol  (retro-[3+2] cycloaddition)
2. CC1=CC(C)N=N1.F; ΔE = 12.0 ± 0.6 kcal/mol  (loss of hydrogen fluoride)
3. C.CC1=NN=C(F)C1; ΔE = 14.5 ± 0.6 kcal/mol  (loss of methane)
4. C/C=N/N=C(/C)CF; ΔE = 13.6 ± 0.6 kcal/mol


# C=C1CC(=S)O1.CCC(C)(C)N
1. C=C1CC(SNC(C)(C)CC)O1; ΔE = -3.5 ± 0.8 kcal/mol  (addition)
2. C=C(O)CC(=S)C(C)C(C)(C)N; ΔE = -27.5 ± 0.8 kcal/mol
3. C=C(C)OC(=S)CCC(C)(C)N; ΔE = -25.7 ± 0.8 kcal/mol


# C=C([BH2-]C=[NH2+])C(N)=O
1. C=C([BH2-]C=N)C(=[NH2+])O; ΔE = 31.0 ± 0.6 kcal/mol  ([1,6] hydrogen shift)
2. C=C([BH2-]C=[NH2+])C(=N)O; ΔE = 20.6 ± 0.6 kcal/mol  ([1,3] hydrogen shift)


# COC(=C=C=O)C(C)F
1. CC(=C=O)C(=O)C(C)F; ΔE = -30.4 ± 0.6 kcal/mol  ([1,3] shift of a group)
2. COC(=O)C#CC(C)F; ΔE = -4.1 ± 0.6 kcal/mol  ([1,3] shift of a group)
3. C=O.CC(F)C#CC=O; ΔE = 29.5 ± 0.6 kcal/mol  (loss of formaldehyde)
4. C=CC(=C=C=O)OC.F; ΔE = 12.3 ± 0.6 kcal/mol  (loss of hydrogen fluoride)
5. C=O.CC(F)C=C=C=O; ΔE = 26.7 ± 0.7 kcal/mol  (loss of formaldehyde)
6. C=CF.COC#CC=O; ΔE = 50.0 ± 0.7 kcal/mol
7. CC(F)=C=C=C=O.CO; ΔE = 42.6 ± 0.6 kcal/mol  (loss of methanol)


# C=NC1=CC1C.N#CSCS
1. C[C@H]1C2=NCN=C(SCS)[C@H]21; ΔE = -38.4 ± 0.8 kcal/mol  ([4+2] cycloaddition)
2. C=N[C@]1(SCSC#N)C[C@@H]1C; ΔE = -50.2 ± 0.8 kcal/mol  (addition)
3. C[C@H]1C2=NCC(SCS)=N[C@@H]21; ΔE = -37.1 ± 0.8 kcal/mol  ([4+2] cycloaddition)


# NN1C(=S)NCCN1O
1. NN1C(S)=NCCN1O; ΔE = 14.6 ± 0.6 kcal/mol  ([1,3] hydrogen shift)
2. N/N=N/CCNC(O)=S; ΔE = -37.4 ± 0.6 kcal/mol
3. NN1N=CCNC1=S.O; ΔE = -22.9 ± 0.7 kcal/mol  (loss of water)
4. N/N=C(\S)NC/C=N/O; ΔE = -1.0 ± 0.7 kcal/mol
5. NN1N2CCNC1(S)O2; ΔE = 32.1 ± 0.6 kcal/mol
6. CCNC(=S)N(N)N=O; ΔE = -1.4 ± 0.8 kcal/mol